Loss of water, calculated (electronic energies, gas phase; products apart; closed-shell steps only; machine-learned potential, ±0.5 kcal/mol)

barrier, reaction energy in kcal/mol
CN(C)C(O)S | CN(C)C=S.O | 35 | -4
CC(C)C(O)S | CC(C)C=S.O | 41 | +13
OC(O)S | O.O=CS | 44 | +3
OC(O)C#CCS | O.O=CC#CCS | 46 | +9
N=C(CCC(=O)O)OCCl | O.O=C1CCC(OCCl)=N1 | 62 | +10
N=C(CCO)OCC(F)(F)F | C=CC(=N)OCC(F)(F)F.O | 66 | +11
CCC(O)CP(C)O | CC/C=C\P(C)O.O | 68 | +16
CSC1(O)CC1 | CSC1=CC1.O | 81 | +36
CCC(C)/N=C(/C)CO | C=C(C)/N=C(/C)CC.O | 90 | +6
CC(C)(CO)C(N)CN | CC(C)(C)C(N)[C]N.O | 105 | +39